Computed reactions and barriers (gas phase, electronic energies; relative to separate molecules; ±3 kJ/mol)

C(=[CH2:3])[OH:4].CO[C:1](CN=C=O)=[O:2] → CO[C:1](CN=C=O)([OH:2])[CH2:3]C=[O:4] (addition): broken O4-H5; formed C1-C3, O2-H5; barrier 94 kJ/mol, ΔE = -38 kJ/mol

C(=[CH2:3])[OH:4].COC(=O)CN=[C:1]=[O:2] → COC(=O)C/N=[C:1](/[OH:2])[CH2:3]C=[O:4] (addition): broken O4-H5; formed C1-C3, O2-H5; barrier 96 kJ/mol, ΔE = -51 kJ/mol

COC(=O)[CH2:1]N=[C:2]=O.O[CH:4]=[CH2:3] → COC(=O)/[CH:1]=N\[C:2](=O)[CH:4](O)[CH3:3] (addition): broken C1-H5; formed C2-C4, H5-C3; barrier 162 kJ/mol, ΔE = -40 kJ/mol

C=C[OH:3].CO[C:1](CN=C=O)=[O:2] → C=C[O:3][C:1](CN=C=O)(OC)[OH:2] (addition): broken O3-H4; formed C1-O3, O2-H4; barrier 165 kJ/mol, ΔE = 9 kJ/mol

CO[C:3](=O)[CH2:1]N=[C:2]=O.O[CH:5]=[CH2:4] → CO[C:3](=O)[CH2:4][CH:5](O)[C:2](=O)N=[CH2:1] (two become one): broken C1-C3; formed C2-C5, C3-C4; barrier 257 kJ/mol, ΔE = -51 kJ/mol

C(=[CH2:3])[OH:4].COC(=O)C[N:1]=C=[O:2] → COC(=O)C[N:1]([C][OH:2])[CH2:3]C=[O:4] (addition): broken O4-H5; formed N1-C3, O2-H5; barrier 297 kJ/mol, ΔE = 108 kJ/mol

CC[C:1](NN)([CH3:2])[BH:3]CF → CC/[C:1](=[NH+]\N)[BH-:3](CF)[CH3:2] ([1,2] shift of a group): broken C1-C2; formed C2-B3; barrier 63 kJ/mol, ΔE = -11 kJ/mol